Easiest reactions found, calculated (gas phase, electronic energies; products apart; closed-shell steps only; from a machine-learned potential)

CS[C@@H](C)[C@H]1NCCO1
* CSC(C)/C=N/CCO, barrier 51 ± 1 kcal/mol, energy change 4 ± 1 kcal/mol
* CS/C(C)=C\NCCO, barrier 55 ± 1 kcal/mol, energy change 6 ± 1 kcal/mol
* CSC(C)/C=N\CCO, barrier 59 ± 1 kcal/mol, energy change 7 ± 1 kcal/mol
* C/C=C1/NCCO1.CS, barrier 74 ± 2 kcal/mol, energy change 18 ± 1 kcal/mol  (loss of methanethiol)
* C=CC1NCCO1.CS, barrier 75 ± 2 kcal/mol, energy change 26 ± 1 kcal/mol  (loss of methanethiol)
* C1=NCCO1.CCSC, barrier 84 ± 1 kcal/mol, energy change 11 ± 1 kcal/mol
* C=CN[C@@H](O)[C@H](C)SC, barrier 85 ± 1 kcal/mol, energy change 3 ± 1 kcal/mol
* CS[C@@H](C)[C@H]1[NH2+]C[CH-]O1, barrier 88 ± 1 kcal/mol, energy change 71 ± 1 kcal/mol  (hydrogen shift)
* C/N=C/C(C)SC.C=O, barrier 97 ± 1 kcal/mol, energy change 25 ± 1 kcal/mol  (loss of formaldehyde)
* C=N[C@@H](OC)[C@H](C)SC, barrier 113 ± 1 kcal/mol, energy change 16 ± 1 kcal/mol

CC1CC(S)=C1CBr
* Br.C=C1C(=S)CC1C, barrier 25 ± 1 kcal/mol, energy change 15 ± 1 kcal/mol  (loss of hydrogen bromide)
* C=C(S)/C(=C/C)CBr, barrier 33 ± 1 kcal/mol, energy change -4 ± 1 kcal/mol  (ring opening)
* Br.C=C1C(S)=CC1C, barrier 43 ± 1 kcal/mol, energy change 22 ± 1 kcal/mol  (loss of hydrogen bromide)
* C[C@@H]1CC(=S)[C@@H]1CBr, barrier 49 ± 1 kcal/mol, energy change -4 ± 1 kcal/mol
* C=C(S)C(=C)C(C)Br, barrier 60 ± 1 kcal/mol, energy change -2 ± 1 kcal/mol
* CC(C)C(=C=S)CBr, barrier 66 ± 1 kcal/mol, energy change -3 ± 1 kcal/mol

CO[C@@H](S[C@@H](C)N)C(C)(C)S
* CO[C@@H]([NH2+][C@H](C)[S-])C(C)(C)S, barrier 64 ± 1 kcal/mol, energy change 19 ± 1 kcal/mol  ([1,3] shift of a group)

CC(O)(F)N(C=O)CO
* CC(=O)N(C=O)CO.F, barrier 29 ± 1 kcal/mol, energy change 2 ± 1 kcal/mol  (loss of hydrogen fluoride)
* C=O.CC(O)(F)/N=C/O, barrier 33 ± 1 kcal/mol, energy change 28 ± 1 kcal/mol  (loss of formaldehyde)
* CC(=O)F.O=CNCO, barrier 52 ± 1 kcal/mol, energy change 4 ± 1 kcal/mol
* CC(=O)F.O/C=N\CO, barrier 54 ± 1 kcal/mol, energy change 17 ± 1 kcal/mol